Addition, calculated (gas phase, no zero-point energy; relative to separate molecules; closed-shell steps only; machine-learned potential, ±0.7 kcal/mol)

(barrier, reaction energy; kcal/mol)
CC(=O)CC=N.N>>CC(N)(O)CC=N  34.0  -8.4
O=C1NCC1=S.OCCC(F)Cl>>OC1=[NH+]C[C@@]1([S-])OCC[C@@H](F)Cl  36.2  9.6
N=CC(N)=O.c1cc[nH]c1>>NC(=O)[C@@H](N)[C@@H]1C=CC=N1  38.6  -9.1
CC1=NCC1.CP(C)C1NO1>>CP(C)[C@@H]1ON1[C@]1(C)CCN1  38.8  -19.5
C1=CCC=C1.N=CS>>SCNC1C=CC=C1  42.3  -7.8
CC(=O)CC=N.c1ccoc1>>CC(=O)/C=C/NC1C=COC1  42.3  -6.8
CC(=O)C=N.c1c[nH]cn1>>CC(=O)C(=N)C1N=CCN1  57.4  0.4
N=CBr.Oc1ccccc1>>N=C(Br)C1(O)C=CCC=C1  57.6  10.5
C=N.Oc1ccccc1>>N=CC1(O)C=CCC=C1  61.2  6.2
COC=N.c1ccoc1>>COC(N)c1ccco1  67.8  -11.2